Isomers by computed energy, kcal/mol (electronic energies, gas phase; best shapes found)

| isomer | energy |
|---|---|
| NC(=S)C(=O)S | 0.0 |
| NC(=S)C(O)=S | 0.5 ± 0.4 |
| N=C(S)C(=O)S | 11.2 ± 0.4 |
| [NH2+]=C(S)C(=O)[S-] | 22.5 ± 0.4 |
| N=C1SC1(O)S | 38.4 ± 0.4 |

---

| isomer | energy |
|---|---|
| CC1CCC(=N)N1OBr | 0.0 |
| CC(CCC#N)NOBr | 7.8 ± 0.7 |
| CC(CC=C=N)[NH+]([O-])Br | 27.5 ± 0.7 |
| CC(CC=C=N)NOBr | 33.0 ± 0.7 |

---

| isomer | energy |
|---|---|
| C/C=C(\C=C=O)OC | 0.0 |
| C/C=C\C(=C=O)OC | 14.3 ± 0.3 |
| CO[C@@]12C(=O)[C@@H]1[C@@H]2C | 24.9 ± 0.3 |

---

| isomer | energy |
|---|---|
| NC/C=C(/[SiH3])C=O | 0.0 |
| N=C/C=C(/[SiH3])CO | 4.4 ± 0.5 |
| O/C=C(/[SiH3])C1CN1 | 10.5 ± 0.5 |
| [SiH3]C1=CCNOC1 | 32.1 ± 0.5 |
| C=C([SiH3])CCN=O | 46.9 ± 0.5 |

---

| isomer | energy |
|---|---|
| N=C1CCCON1[SiH3] | 0.0 |
| CC1CON([SiH3])C1=N | 0.2 ± 0.6 |
| N[C@@]1(N=[SiH2])C[C@@H]1CO | 11.1 ± 0.7 |
| CC1CO[N+]([SiH2-])=C1N | 24.4 ± 0.6 |
| N[C@@]12C[C@@H]1CON2[SiH3] | 24.5 ± 0.6 |
| N=C1CC1CON[SiH3] | 45.2 ± 0.6 |

---

| isomer | energy |
|---|---|
| CC/N=C(C)\N=C/O | 0.0 |
| C/C=N/C(C)=N\CO | 8.5 ± 0.6 |
| C=N/C(C)=N\C(C)O | 10.4 ± 0.6 |
| C=C(/N=C/C)NCO | 11.8 ± 0.6 |
| CC1=NC(C)N1CO | 15.7 ± 0.6 |

---

| isomer | energy |
|---|---|
| O=C=C(C=S)OC=O | 0.0 |
| O=C1OCOC1=C=S | 1.6 ± 0.6 |
| O=COC(=O)C#CS | 6.3 ± 0.6 |

---

| isomer | energy |
|---|---|
| CC(C#N)CN=O | 0.0 |
| CC1CN=C1N=O | 27.5 ± 2.1 |
| C=NON=C=CC | 53.5 ± 0.5 |
| CC1CN2ON=C12 | 69.9 ± 0.5 |

---

| isomer | energy |
|---|---|
| C=C=C1O[C@@H]1[C@H]1O[SiH2]1 | 0.0 |
| CC#CO/C=C1\O[SiH2]1 | 0.5 ± 0.6 |
| CC#CO[C]C1O[SiH2]1 | 36.8 ± 0.6 |

---

| isomer | energy |
|---|---|
| C=C1S[Si]1(C)O | 0.0 |
| C/[Si](O)=C\C=S | 26.5 ± 0.4 |
| C[Si]1(O)CC1=S | 34.1 ± 0.4 |
| C=C([S-])[Si](C)=[OH+] | 35.8 ± 0.4 |